Isomers, calculated energies in kcal/mol (electronic energies, gas phase; best shapes found; ±0.6 kcal/mol)

| isomer | energy |
|---|---|
| C[C@H]1C[SiH2]CO[C@@H]1O | 0 |
| CC1(C)[SiH2]COC1O | 2 |
| C=C(C)C(O)OC[SiH3] | 25 |
| CC1(C)OC1OC[SiH3] | 33 |

| isomer | energy |
|---|---|
| O=Cc1s[nH+]cc1[O-] | 0 |
| N=CC(=O)C(=S)C=O | 6 |
| [O-]/C=C1/S[NH+]=C=C1O | 15 |
| O=Cc1[sH+]ncc1[O-] | 20 |